Calculated reactions, lowest barriers found (gas phase, no zero-point energy; closed-shell steps only; from a machine-learned potential, ±0.8 kcal/mol)

reaction, barrier, reaction energy (kcal/mol)
CC/C(O)=C1\CCC(C)(N)C1>>CCC(=O)[C@H]1CC[C@](C)(N)C1,64.7,-10.5
CC/C(O)=C1\CCC(C)(N)C1>>CC/C(O)=C(\CC)CC(C)=N,97.5,5.4